Easiest calculated reactions found for O=C[N+](=O)[O-], by partner (electronic energies, gas phase; reactants and products apart; ±0.4 kcal/mol)

barrier and reaction energy in kcal/mol
ammonia → NC=O.O=NO   5.4   -21.9
dimethylborane → CB(C)OC[N+](=O)[O-]   6.2   -60.7
hydrogen chloride → O=CCl.O=NO   15.1   -10.4
methanethiol → CSC=O.O=NO   14.9   -19.1
methylamine → CNC=O.O=NO   -1.7   -27.3
silane → O=[N+]([O-])CO[SiH3]   34.0   -47.7
hydrogen bromide → O=CBr.O=NO   12.8   -11.2